Isomers, calculated energies in kJ/mol (gas phase, electronic energies; best shapes found; from a machine-learned potential)

isomer,energy
CC(=O)C(C)(Cl)Br,0
C=C(Br)C(C)(O)Cl,44 ± 2
C[C@]1(Br)O[C@@]1(C)Cl,87 ± 2

isomer,energy
C=CC12CP1CCC2=O,0
C=C=C1CPCCC1=O,78 ± 3
C#CC1=C(O)CCPC1,92 ± 3
C=CC(=C)C(=O)CC=P,126 ± 3

isomer,energy
NNCCN(C=O)CC=O,0
NN(/C=N/CC=O)CCO,46 ± 3
NNCCO/C=N/CC=O,67 ± 3
NNCCOC1N=CCO1,70 ± 3
NNCCO/C=N/C=C/O,89 ± 3
N[NH2+][CH-]CO/C=N/CC=O,308 ± 3

isomer,energy
CC(=O)C1CCC(C)=N1,0
C=CC(C)/N=C/C(C)=O,105 ± 3
C=CC(C)N=C=C(C)O,220 ± 3

isomer,energy
CN1CCC(C=O)=C1O,0
C=CN(C)C(=O)/C=C/O,67 ± 3
C=CN(C)C(O)=C=CO,227 ± 3
C/N=C\CC(O)C#CO,286 ± 3

isomer,energy
C=COC(C)N(CO)NC=O,0
C=COC(C)(C=O)N(N)CO,81 ± 3
C=CO[C@@]1(C)[C@H](O)NN1CO,99 ± 3

isomer,energy
CO/N=C(\C)C(C)=N,0
C=C(N)/C(C)=N/OC,15 ± 2
CONC1(C)CC1=N,175 ± 2

isomer,energy
S=C1NC[C@@H]2C[C@H]12,0
SC1=CCC=CN1,19 ± 2
SC1=NC[C@@H]2C[C@H]12,46 ± 2
S[C@@H]1N=C[C@@H]2C[C@@H]21,69 ± 2
[S-]C1=CCC=C[NH2+]1,121 ± 2
[SH2+]C1=CCC=C[N-]1,285 ± 2

isomer,energy
C[C@@]1(O)N2CC(=O)[C@]21C,0
C[C@]1(O)N2CC(=O)[C@]21C,2 ± 9
CC1=C2CN(O2)C1(C)O,428 ± 9

isomer,energy
O[C@@H]1C=CN[C@]12C=NOSC2,0
O=NC[C@@]1(C=S)NC=C[C@H]1O,44 ± 3
N=C[C@H]1[C@@H](O)[C@@]12C=NOSC2,52 ± 3
O[C@@H]1C=CN2[C@H]3NOSC[C@]132,86 ± 3